Computed barriers for different R in [R]C(C#N)COC(F)(F)F (gas phase, electronic energies; closed-shell steps only; lowest routes found; ±0.8 kcal/mol)

R = methyl: CC(C#N)COC(F)(F)F → CC(=C=N)COC(F)(F)F

| R | barrier relative to R = H (kcal/mol) | reaction energy (kcal/mol) |
|---|---|---|
| trifluoromethyl | -2 | 22 |
| H | 0 | 25 |
| difluoromethyl | 0 | 23 |
| methyl | 1 | 25 |
| aminomethyl | 1 | 24 |
(R = H: 91 kcal/mol)